[R]C(C)N=[N+]=[N-] (loss of nitrogen): computed barriers against R (electronic energies, gas phase; products apart; lowest routes found; from a machine-learned potential)

R = trifluoromethyl: CC(N=[N+]=[N-])C(F)(F)F → CC(=N)C(F)(F)F.N#N

| R | barrier (kJ/mol) | reaction energy (kJ/mol) |
|---|---|---|
| dihydroxyboryl | 169 ± 9 | -227 ± 2 |
| chloro | 148 ± 2 | -240 ± 2 |
| 2-thienyl | 165 ± 9 | -239 ± 3 |
| acetyl | 162 ± 9 | -233 ± 2 |
| 4-fluorophenyl | 169 ± 9 | -235 ± 4 |
| phenyl | 171 ± 9 | -233 ± 3 |
| trifluoromethyl | 169 ± 9 | -215 ± 3 |
| ethynyl | 171 ± 9 | -234 ± 2 |
| oxiranyl | 175 ± 9 | -227 ± 2 |
| isopropenyl | 171 ± 9 | -234 ± 2 |
| 4-chlorophenyl | 170 ± 9 | -234 ± 4 |
| methoxy | 154 ± 2 | -264 ± 2 |
| 2-hydroxyethyl | 179 ± 9 | -236 ± 2 |
| 4-methoxyphenyl | 170 ± 9 | -235 ± 4 |
| chloromethyl | 170 ± 9 | -224 ± 2 |
| formyl | 160 ± 9 | -234 ± 2 |
| hydroxy | 148 ± 2 | -268 ± 2 |
| ethyl | 172 ± 9 | -224 ± 2 |
| phenoxy | 160 ± 4 | -248 ± 4 |
| acetoxy | 154 ± 3 | -230 ± 3 |
| mercapto | 159 ± 9 | -238 ± 2 |
| propargyl | 170 ± 9 | -222 ± 2 |
| hydroxymethyl | 178 ± 9 | -230 ± 2 |
| 2-oxopropyl | 170 ± 9 | -225 ± 3 |
| fluoromethyl | 170 ± 9 | -224 ± 2 |
| propynyl | 172 ± 9 | -235 ± 2 |
| dimethylamino | 162 ± 2 | -257 ± 2 |
| methylsulfonyl | 160 ± 9 | -212 ± 3 |
| methyl | 172 ± 9 | -225 ± 2 |
| 4-pyridyl | 169 ± 9 | -232 ± 3 |
| 2-furyl | 170 ± 9 | -241 ± 3 |
| cyclopropyl | 178 ± 9 | -230 ± 2 |
| cyanomethyl | 167 ± 9 | -223 ± 2 |
| isopropyl | 173 ± 9 | -223 ± 2 |
| 4-methylphenyl | 170 ± 9 | -233 ± 4 |
| methoxycarbonyl | 174 ± 9 | -227 ± 3 |